Calculated reactions, lowest barriers found (gas phase, electronic energies; machine-learned potential, ±2 kJ/mol)

CC1C=C(SN=O)O1

| product | reaction energy (kJ/mol) | barrier (kJ/mol) |
|---|---|---|
| C/C=C/C(=O)SN=O | -120 | 93 |